Isomers, calculated energies in eV (gas phase, electronic energies; best shapes found; from a machine-learned potential, ±0.02 eV)

N#CCc1ccc(N)cc1  0.00
[C-]#[N+]Cc1ccc(N)cc1  1.01
Nc1ccc(C2=NC2)cc1  1.52
Nc1ccc(C2[C]N2)cc1  3.10

---

O=C(Br)/C=C\OC(=S)Cl  0.00
O=C(/C=C\Br)OC(=S)Cl  0.01
O=C1[C@@H](Br)[C@H]1OC(=S)Cl  1.58
O=C(Cl)SOC1=CC1Br  2.03

---

CS(=O)(=O)CCCl  0.00
CS(=O)(O)=CCCl  1.85
C=S(=O)(O)CCCl  2.00
C=S(C)(=O)OCCl  2.41

---

CNC(=S)CCl  0.00
CSC(=N)CCl  0.33
C/N=C(\S)CCl  0.57
C/N=C(/S)CCl  0.77
CN/C(S)=C\Cl  0.87

---

C=C/C=N\C(=C)C  0.00
C=C/C=C(\C)N=C  0.02
C=CC1NCC1=C  0.76
C=C[C@@H]1N2C[C@@]12C  1.14
C=C1CN1/C=C/C  1.21

---

C1N=S2CC(CO2)O1  0.00
SCC1CON=CO1  0.07
CC12CON(CO1)S2  0.44
C1ON2COC1CS2  0.53
OCN1OC=CCS1  0.69
OCN1OCC=CS1  0.74